Addition: 15 computed examples (gas phase, no zero-point energy; relative to separate molecules; closed-shell steps only)

(barrier, reaction energy; kcal/mol)
CSCSC.NCOC(=O)F → CS[CH-][S+](C)OC(F)OCN: 63.6 ± 0.8, 51.9 ± 0.8
C=C1CPC1=C.O=C1NC1CF → C=C1CP[C@H]1CN1C(=O)[C@@H]1CF: 60.2 ± 0.8, -19.9 ± 0.8
C#CC(=O)CF.C/C(N)=C(\C)P → CC(=[NH2+])C(C)=[PH2]C=C=C([O-])CF: 12.2 ± 0.8, -0.6 ± 0.8
CN(N)C(O)=S.OOCP → CN(N)C(O)SPCOO: 57.9 ± 0.8, -6.3 ± 0.7
C=C(S)C(O)P.S=C1CC=C1S → C[C@](S)([C@H]1CC(=S)C1=S)[C@H](O)P: 25.9 ± 0.9, -24.7 ± 0.8
CCC1C=CO1.N#CC([SiH3])Br → CC[C@H]1OC[C@H]1[SiH2][C@@H](Br)C#N: 40.3 ± 0.8, -34.1 ± 0.8
C/C=C/C(=O)F.N/C(F)=C(/N)S → C/C=C/[C@H](F)O[C@@](N)(S)C(=N)F: 46.0 ± 0.9, 0.6 ± 0.8
C1=C2CC2ON1.C=C(NS)OC → CO[C@](C)(NS)[C@H]1NOC2=C1C2: 50.8 ± 0.8, -11.2 ± 0.8
C[C@H]1O[C@H](O)S1.O=C1C=CCO1 → C[C@H]1O[C@H](O[C@]2(O)C=CCO2)S1: 38.3 ± 0.8, 6.1 ± 0.8
CC(S)/C=N/O.NCC1=C(Cl)N1 → C[C@H](S)CN(O)[C@@]1(CN)N=C1Cl: 23.9 ± 0.8, -44.3 ± 0.9
C#CC=C=C=C.C=C(C)P1OS1 → C=C=C=C=C=CCC(C)P1OS1: 29.5 ± 0.9, -20.4 ± 0.8
C=C=NSN=C.NCC1CC1 → C=NS[N-]C(=C)[NH2+]CC1CC1: 20.1 ± 0.8, 4.2 ± 0.8
N/C=C\NO.O=NCC(S)S → N=CC(NO)ONCC(S)S: 23.3 ± 0.8, -25.4 ± 0.8
C/C(N)=C/CF.OC1=CN=C=C1 → CC(=N)[C@H](CF)[C@H]1C=NC=C1O: 12.2 ± 2.2, -86.0 ± 2.2
C=C=C1OCS1.NC1=C(CCl)C1 → C=C[C@]1([C@]2(CCl)C=C2N)OCS1: 28.6 ± 0.8, -42.6 ± 0.8